Calculated reactions, lowest barriers found (electronic energies, gas phase; reactants and products apart; closed-shell steps only; from a machine-learned potential)

Reactions of CCC(N)(C#N)CC(F)F

| product | barrier (kcal/mol) | reaction energy (kcal/mol) | kind |
|---|---|---|---|
| CCC(N)(C#N)/C=C/F.F | 66 ± 1 | 21 ± 1 | loss of hydrogen fluoride |
| C=C.N=C=C(N)CC(F)F | 70 ± 1 | 53 ± 1 | loss of ethylene |
| CCC(N)(C#N)/C=C\F.F | 70 ± 1 | 23 ± 1 | loss of hydrogen fluoride |
| C=C(F)F.CCC(N)=C=N | 82 ± 1 | 56 ± 1 |  |
| CC(F)F.CCC(=N)C#N | 107 ± 1 | 15 ± 1 |  |

Reactions of C=CSC(=C)SCCN

| product | barrier (kcal/mol) | reaction energy (kcal/mol) | kind |
|---|---|---|---|
| C=CN.C=CSC(C)=S | 44 ± 1 | 8 ± 1 |  |
| NCCS[C-]1CCC=[S+]1 | 47 ± 1 | 15 ± 1 | ring closure (ring of 5) |
| C=CSC1(C)NCCS1 | 55 ± 1 | -17 ± 1 |  |
| C#C.CC(=S)SCCN | 59 ± 1 | 26 ± 1 | loss of acetylene |
| C=CSC(=C)SC=C.N | 61 ± 1 | 16 ± 1 | loss of ammonia |
| C#CSCCN.CC=S | 63 ± 1 | 35 ± 1 |  |
| C=CSC(=S)CCCN | 75 ± 2 | -10 ± 1 | [1,3] shift of a group |
| C=C1S[C@@H](C)[C@H](CN)S1 | 86 ± 1 | -26 ± 1 |  |
| C=CSC(=C)SC.C=N | 107 ± 1 | 23 ± 1 |  |

Reactions of CC(C(=O)O)C(=O)CC=O

| product | barrier (kcal/mol) | reaction energy (kcal/mol) | kind |
|---|---|---|---|
| C/C=C(/O)CC=O.O=C=O | 29 ± 1 | 4 ± 1 | loss of carbon dioxide |
| CC1C(=O)C=COC1(O)O | 34 ± 1 | 6 ± 1 |  |
| CC1=C(O)OC(O)CC1=O | 35 ± 1 | 5 ± 1 |  |
| C/C(C(=O)O)=C1/CC(O)O1 | 52 ± 1 | 13 ± 1 |  |
| CC(C(=O)O)/C(O)=C\C=O | 60 ± 1 | 3 ± 1 | [1,3] hydrogen shift |
| C/C(C(=O)O)=C1\CC(O)O1 | 60 ± 1 | 17 ± 1 |  |
| C/C(C(=O)O)=C(/O)CC=O | 64 ± 1 | -2 ± 1 | [1,3] hydrogen shift |
| CC(C(=O)CC=O)=C(O)O | 66 ± 1 | 6 ± 1 | [1,3] hydrogen shift |

Reactions of CN(C)CC(N)(C#N)C#N

| product | barrier (kcal/mol) | reaction energy (kcal/mol) | kind |
|---|---|---|---|
| CN(C)C=C(C#N)C#N.N | 79 ± 1 | -1 ± 1 | loss of ammonia |
| CN(C)C.N#CC(=N)C#N | 99 ± 1 | 26 ± 1 |  |

Reactions of CCCCC=N.CNC/N=C/Br

| product | barrier (kcal/mol) | reaction energy (kcal/mol) | kind |
|---|---|---|---|
| CCC/C=C/NN(CBr)CNC | 47 ± 1 | 2 ± 1 | addition |
| CCCCC(N)N(C)C/N=C/Br | 49 ± 1 | -16 ± 1 | addition |

Reactions of O=C(F)C1=CCCC1

| product | barrier (kcal/mol) | reaction energy (kcal/mol) | kind |
|---|---|---|---|
| O/C(F)=C1\C=CCC1 | 85 ± 1 | 23 ± 1 | [1,5] hydrogen shift |

Reactions of C=C[C@@H](CC(C)C)[C@@H](N)CO

| product | barrier (kcal/mol) | reaction energy (kcal/mol) | kind |
|---|---|---|---|
| C/C=C/CC(C)C.N=CCO | 52 ± 1 | 16 ± 1 |  |
| C=CC(CN)CC(C)C.C=O | 97 ± 1 | 22 ± 1 | loss of formaldehyde |

Reactions of C/N=N/C[N+](=O)[O-]

| product | barrier (kcal/mol) | reaction energy (kcal/mol) | kind |
|---|---|---|---|
| C=NN(C)ON=O | 51 ± 1 | 26 ± 1 | [2,3] sigmatropic shift |
| C=NN=C.O=NO | 59 ± 1 | 10 ± 1 |  |
| C/N=N/C=[N+](\[O-])O | 60 ± 1 | 9 ± 1 | [1,3] hydrogen shift |

Reactions of CN(C)CCCSC=O

| product | barrier (kcal/mol) | reaction energy (kcal/mol) | kind |
|---|---|---|---|
| C=CCN(C)C.OC=S | 56 ± 1 | 28 ± 1 |  |
| CN(C)CCCOC=S | 61 ± 1 | 12 ± 1 | [1,3] shift of a group |
| C=S.CN(C)CCC=O | 96 ± 1 | 36 ± 1 |  |

Reactions of C/N=C(\C)SC(C)(N)S

| product | barrier (kcal/mol) | reaction energy (kcal/mol) | kind |
|---|---|---|---|
| C/[NH+]=C(\C)SC(C)(N)[S-] | 8 ± 1 | 7 ± 1 | [1,5] hydrogen shift |
| CC(=N)S.CNC(C)=S | 20 ± 1 | 1 ± 1 |  |
| C/N=C(\C)S.CC(N)=S | 34 ± 1 | 5 ± 1 |  |
| C=C(N)S/C(C)=N/C.S | 50 ± 1 | 19 ± 1 | loss of hydrogen sulfide |
| C/N=C(/C)S.CC(N)=S | 54 ± 1 | 2 ± 1 |  |

Reactions of CC(=O)C(N)(C#N)Cc1ccncc1

| product | barrier (kcal/mol) | reaction energy (kcal/mol) | kind |
|---|---|---|---|
| CC(=O)C(=N)C#N.Cc1ccncc1 | 110 ± 1 | 21 ± 1 |  |

Reactions of CC1=CCC1(F)C(C)C

| product | barrier (kcal/mol) | reaction energy (kcal/mol) | kind |
|---|---|---|---|
| C=C/C(C)=C(/F)C(C)C | 35 ± 1 | -6 ± 1 | ring opening |
| CC1=CCC1=C(C)C.F | 58 ± 1 | 13 ± 1 | loss of hydrogen fluoride |
| C=C=CCC(F)C(C)C | 104 ± 1 | 10 ± 1 |  |